Calculated reactions, lowest barriers found (electronic energies, gas phase; products apart)

reaction, barrier, reaction energy (kcal/mol)
C=CCC(N)C(=O)NC -> C=CCC(N)/C(O)=N\C | 54.4 ± 0.6 | 19.4 ± 0.6
C=CCC(N)C(=O)NC -> C=CC[C@H]1N[C@]1(O)NC | 63.2 ± 0.6 | 38.6 ± 0.6
C=CCC(N)C(=O)NC -> C[C@H]1C[C@@H](N)C(=O)N1C | 71.8 ± 0.7 | -15.9 ± 0.6
C=CCC(N)C(=O)NC -> CNC(=O)[C@]1(N)C[C@H]1C | 71.8 ± 2.1 | 2.7 ± 0.6
C=CCC(N)C(=O)NC -> CN1CCCC(N)C1=O | 80.4 ± 0.6 | -12.9 ± 0.6
C=CCC(N)C(=O)NC -> C=CCCN.CN=C=O | 96.4 ± 0.6 | 23.3 ± 0.6